Calculated reactions (gas phase, no zero-point energy; closed-shell steps only)

C[C@H]1OC(=O)C(=S)[C@H]2C[C@@H]12

| product | barrier (eV) |
|---|---|
| CC1=CCC=C(S)C(=O)O1 | 1.95 ± 0.03 |
| C=C[C@@H]1C[C@@H]1C(=S)C(=O)O | 2.42 ± 0.03 |
| CC1=CC(=S)C(=O)OC1C | 2.64 ± 0.09 |

* * *

CN1C(=O)CONC1=O

| product | barrier (eV) |
|---|---|
| CN1C(=O)CON=C1O | 2.15 ± 0.03 |
| C=O.CN=C=O.N=C=O | 3.65 ± 0.10 |
| CNC(=O)CON=C=O | 3.78 ± 0.03 |

* * *

CCC1=CCN=C=C1

| product | barrier (eV) |
|---|---|
| C=C/C(=C\C#N)CC | 0.44 ± 0.02 |
| CCC1=C[C]N=CC1 | 2.05 ± 0.03 |
| CCC1=CC2=NCC12 | 2.17 ± 0.02 |
| CCc1ccncc1 | 2.35 ± 0.02 |
| CCC1=CC=N[C]C1 | 2.79 ± 0.09 |

* * *

C1=NO[C@H]2C[C@@H]1O2

| product | barrier (eV) |
|---|---|
| O=CC/C=C\N=O | 1.47 ± 0.02 |
| [C]1NO[C@H]2C[C@@H]1O2 | 3.18 ± 0.02 |